Computed reactant, transition state and product (electronic energies, gas phase; machine-learned potential, ±3 kJ/mol)

C[O+](CB(O)O)C(C)(C)C → C=[O+]C(C)(C)C.CB(O)O

Start (Å)
C 1.72 -0.48 -0.32
O 0.30 -0.28 -0.05
C -0.49 -0.46 -1.28
B -0.67 -2.00 -1.66
O -0.09 -2.92 -0.85
O -1.41 -2.20 -2.77
H 1.79 -1.37 -0.94
H 2.11 0.39 -0.85
H 2.22 -0.64 0.62
H -0.02 0.12 -2.07
H -1.47 -0.03 -1.09
H -0.23 -3.84 -1.06
H -1.57 -3.10 -3.05
C 0.91 0.94 1.99
C -0.08 0.94 0.84
C 0.01 2.19 -0.01
C -1.47 0.63 1.33
H 0.93 -0.02 2.49
H 0.55 1.68 2.70
H 1.91 1.24 1.68
H -0.22 3.04 0.63
H 1.01 2.34 -0.40
H -0.71 2.19 -0.82
H -1.72 1.37 2.09
H -2.23 0.71 0.56
H -1.51 -0.35 1.79

Saddle point (Å), 266 kJ/mol above the start
C 1.69 -0.10 -0.37
O 0.35 -0.37 0.02
C 0.36 -0.19 -2.38
B -0.37 -1.51 -1.84
O 0.43 -2.58 -1.71
O -1.71 -1.38 -1.86
H 2.15 -1.04 -0.65
H 1.72 0.63 -1.22
H 2.29 0.38 0.40
H 1.23 -0.20 -3.03
H -0.12 0.78 -2.27
H 0.04 -3.40 -1.40
H -2.24 -2.17 -1.73
C 0.54 0.48 2.30
C -0.24 0.57 1.00
C -0.24 1.98 0.44
C -1.65 0.05 1.19
H 0.61 -0.56 2.63
H 0.01 1.05 3.06
H 1.54 0.90 2.22
H -0.69 2.65 1.17
H 0.76 2.34 0.24
H -0.85 2.04 -0.47
H -2.17 0.66 1.92
H -2.21 0.08 0.25
H -1.64 -0.98 1.55

Product (Å), 29 kJ/mol from the start
C 0.91 -0.39 -0.17
O 0.34 -0.42 0.92
C -0.83 -0.28 -2.79
B -0.47 -1.76 -3.18
O 0.35 -2.46 -2.31
O -0.96 -2.28 -4.33
H 0.96 -1.31 -0.75
H 0.07 0.34 -2.83
H 1.33 0.54 -0.55
H -1.56 0.15 -3.46
H -1.24 -0.22 -1.77
H 0.57 -3.35 -2.58
H -0.70 -3.17 -4.57
C 0.86 0.38 3.11
C 0.14 0.81 1.85
C 0.72 2.04 1.21
C -1.36 0.85 2.00
H 0.47 -0.57 3.47
H 0.69 1.13 3.87
H 1.93 0.30 2.94
H 0.56 2.86 1.92
H 1.79 1.97 1.05
H 0.21 2.31 0.29
H -1.61 1.64 2.71
H -1.85 1.08 1.05
H -1.74 -0.09 2.38

Changing bonds at start, saddle and product (Å; atoms numbered as listed): C1–H8 1.09, 1.12, 2.88; O2–C3 1.48, 2.41, 3.89; C3–H8 2.77, 1.97, 1.09


C[C@@H]([C@H]1CSO1)[C@@](O)(F)SF → C[C@H](C(=O)SF)[C@H]1CSO1.F (loss of hydrogen fluoride)

Start (Å)
C 0.26 1.80 0.47
C -0.29 0.50 -0.10
C 0.76 -0.17 -0.96
C 0.38 -1.36 -1.85
S 1.38 -0.56 -3.14
O 1.15 0.73 -2.03
C -0.83 -0.43 0.98
O -1.79 0.23 1.68
F -1.37 -1.56 0.37
S 0.37 -1.28 2.05
F 0.91 -0.03 2.92
H 1.11 1.62 1.12
H -0.51 2.32 1.05
H 0.58 2.44 -0.34
H -1.16 0.72 -0.73
H 1.65 -0.40 -0.37
H -0.68 -1.38 -2.11
H 0.72 -2.33 -1.52
H -2.06 -0.33 2.42

Saddle point (Å), 130 kJ/mol above the start
C 0.25 1.95 0.54
C -0.26 0.64 -0.07
C 0.83 -0.05 -0.88
C 0.43 -1.28 -1.70
S 1.30 -0.48 -3.08
O 1.20 0.82 -1.98
C -0.80 -0.25 0.99
O -2.01 0.01 1.34
F -1.27 -2.28 0.73
S 0.12 -1.48 1.80
F 1.17 -0.28 2.44
H 1.08 1.76 1.22
H -0.54 2.47 1.07
H 0.59 2.58 -0.28
H -1.10 0.86 -0.74
H 1.70 -0.25 -0.26
H -0.64 -1.36 -1.87
H 0.83 -2.22 -1.37
H -2.29 -0.64 2.00

Product (Å), -23 kJ/mol from the start
C 0.35 1.94 0.72
C -0.15 0.74 -0.08
C 0.93 0.16 -0.97
C 0.52 -0.98 -1.91
S 1.34 -0.04 -3.23
O 1.26 1.14 -1.99
C -0.79 -0.32 0.80
O -1.97 -0.60 0.72
F -2.68 -2.49 2.41
S 0.12 -1.23 2.00
F 1.61 -0.63 1.85
H 1.15 1.66 1.40
H -0.46 2.39 1.30
H 0.73 2.68 0.03
H -0.97 1.05 -0.73
H 1.83 -0.09 -0.41
H -0.56 -1.06 -2.07
H 0.95 -1.95 -1.70
H -2.61 -1.82 1.76

Changing bonds at start, saddle and product (Å; atoms numbered as listed): C7–F9 1.40, 2.11, 3.31; O8–H19 0.96, 0.97, 1.73; F9–H19 2.49, 2.31, 0.93